Calculated reaction path (gas phase, electronic energies; machine-learned potential, ±2 kJ/mol)

CN(C)CCC#N → C=CC#N.CNC (loss of dimethylamine)

17
reactant, positions in Å
C 0.146 -0.004 0.928
C -1.278 0.435 1.280
C -2.327 -0.436 0.750
N -3.157 -1.133 0.347
N 0.581 0.460 -0.376
C -0.139 -0.199 -1.456
C 2.008 0.227 -0.524
H 0.814 0.435 1.669
H 0.228 -1.100 1.021
H -1.392 0.448 2.364
H -1.442 1.448 0.917
H -1.192 0.069 -1.437
H 0.276 0.125 -2.407
H -0.062 -1.295 -1.395
H 2.338 0.614 -1.486
H 2.551 0.750 0.261
H 2.266 -0.842 -0.475

17
transition state, 215 kJ/mol above the reactant
C -0.017 -0.412 1.010
C -1.211 0.477 1.291
C -2.466 -0.063 0.883
N -3.459 -0.504 0.463
N 0.448 0.229 -0.292
C -0.048 -0.486 -1.474
C 1.870 0.557 -0.371
H 0.773 -0.282 1.744
H -0.206 -1.472 0.849
H -1.234 0.949 2.264
H -0.384 1.050 0.081
H -1.119 -0.642 -1.360
H 0.140 0.115 -2.360
H 0.454 -1.448 -1.573
H 2.062 1.112 -1.285
H 2.139 1.171 0.486
H 2.475 -0.351 -0.369

17
product, 77 kJ/mol relative to the reactant
C -0.593 -0.638 1.834
C -1.807 -0.440 2.352
C -2.987 -0.966 1.733
N -3.948 -1.381 1.239
N 0.857 0.744 -0.767
C 0.167 -0.099 -1.730
C 2.277 0.844 -1.063
H 0.282 -0.223 2.308
H -0.450 -1.203 0.927
H -1.958 0.131 3.256
H 0.450 1.668 -0.787
H -0.902 -0.099 -1.525
H 0.324 0.209 -2.772
H 0.529 -1.123 -1.632
H 2.487 1.182 -2.087
H 2.753 1.533 -0.367
H 2.739 -0.135 -0.934

Bond lengths, start to saddle to product (Å; atoms in order): C1–N5 1.45, 1.52, 3.28; C2–H11 1.09, 1.57, 4.40; N5–H11 2.60, 1.23, 1.01